Computed reactions, easiest found (electronic energies, gas phase; products apart; ±0.7 kcal/mol)

reaction, barrier, reaction energy (kcal/mol)
N=C=C(O)[C@@H](Br)[C@@H](N)Cl >> Br.N#C/C(O)=C/C(N)Cl  24.8  -6.2
N=C=C(O)[C@@H](Br)[C@@H](N)Cl >> Br.N#C/C(O)=C\C(N)Cl  33.8  -9.2
N=C=C(O)[C@@H](Br)[C@@H](N)Cl >> Cl.N=C=C(O)C(Br)C=N  36.1  +19.2
N=C=C(O)[C@@H](Br)[C@@H](N)Cl >> N[C@@H](Cl)[C@H](Br)[C@@]1(O)C=N1  62.0  +7.2
N=C=C(O)[C@@H](Br)[C@@H](N)Cl >> N#CC(=O)[C@@H](Br)[C@@H](N)Cl.[H][H]  69.3  +3.7
CO/C(N)=C(\C)C(C)=O >> COC(=N)/C(C)=C(/C)O  4.0  -0.8
CO/C(N)=C(\C)C(C)=O >> CC(=O)C(C)=C=N.CO  61.1  +30.0
CO/C(N)=C(\C)C(C)=O >> C=C(O)/C(C)=C(\N)OC  64.0  +18.7
CO/C(N)=C(\C)C(C)=O >> C.COC(=N)C(C)=C=O  70.7  +19.7
CC(O)(NCO)C(F)=C=O >> C=O.CC(=N)C(F)=C=O.O  35.9  +24.8
CC(O)(NCO)C(F)=C=O >> CC(=O)C(F)=C=O.NCO  40.5  +6.1
CC(O)(NCO)C(F)=C=O >> C=O.CC(N)(O)C(F)=C=O  41.4  +16.9
CC(O)(NCO)C(F)=C=O >> CC(=O)NCO.O=C=CF  45.1  -1.1
CC(O)(NCO)C(F)=C=O >> C[C@@]1(NCO)OC(=O)[C@@H]1F  57.0  -23.8
CC(O)(NCO)C(F)=C=O >> C=NC(C)(O)C(F)=C=O.O  60.7  +14.0
CC(O)(NCO)C(F)=C=O >> O=C[C@@]1(F)C[C@@]1(O)NCO  61.1  -1.4